Calculated reactions (gas phase, electronic energies; relative to separate molecules; closed-shell steps only)

product, barrier (kJ/mol)

# CNCC1=C(S)OC1
C[NH2+]CC1=C([S-])OC1	37 ± 2  ([1,5] hydrogen shift)
C=C(CNC)C(=O)S	99 ± 2  (ring opening)
CNCC(=C=S)CO	195 ± 2
CNCC1COC1=S	201 ± 2


# CNC(N)/C=N/N
CN.N=C/C=N/N	228 ± 2  (loss of methylamine)
C/N=C/C=N/N.N	236 ± 2  (loss of ammonia)
CNC(N)C#N.N	257 ± 2  (loss of ammonia)
C/N=C\C=N\N.N	263 ± 2  (loss of ammonia)
C=N.N/C=C/NN	267 ± 2
CN.N=N/C=C/N	278 ± 2  (loss of methylamine)


# NC1=N/C(=C\F)C1
C=C(N)N=C=CF	185 ± 2  (ring opening)
C/C(=C/F)N=C=N	372 ± 2
N=C1CC(CF)=N1	380 ± 2  ([1,5] hydrogen shift)


# CC/C(CCS)=C(\N)O
CCC(=C=O)CCS.N	161 ± 3  (loss of ammonia)
CC[C@@H]1CCS[C@]1(N)O	165 ± 3
C=C(CC)C(N)O.C=S	202 ± 3
C=C(CC)C(N)=O.CS	247 ± 3  (loss of methanethiol)


# CNC=C(C)C.NOC=C=O
CNCC(C)(C)NOC=C=O	258 ± 3  (addition)


# O=C1OCCS1.POCCCS
OC1(SCCCOP)OCCS1	181 ± 4  (addition)
O=C(SCCO)SCCCOP	220 ± 4
SCCCOPOC1OCCS1	224 ± 4  (addition)
O=CSCCOPOCCCS	264 ± 4
O=COCCSPOCCCS	264 ± 4
O[C@@]1([C@H](CCS)OP)OCCS1	360 ± 4  (addition)


# CC1=CS/C1=C/F
CC(=C=CF)C=S	152 ± 2  (ring opening)
Cc1cscc1F	341 ± 2
C=C=CS/C=C/F	439 ± 9


# CCC(C)S/C(O)=C(\Cl)Br
C/C=C/C.OC(=S)C(Cl)Br	183 ± 3
C=CCC.OC(=S)C(Cl)Br	186 ± 3
C/C=C\C.OC(=S)C(Cl)Br	190 ± 3
CCC(C)S.O=C=C(Cl)Br	191 ± 3
C/C=C/C.O/C(S)=C(/Cl)Br	270 ± 3
CC[C@@H](C)[C@](Cl)(Br)C(O)=S	277 ± 9  ([1,3] shift of a group)
CCCCS/C(O)=C(\Cl)Br	347 ± 3